Easiest reactions found, calculated (gas phase, electronic energies; products apart, ions in contact; closed-shell steps only)

Reactant: C#CCCC(=N)OCc1ccco1
Product: C=C1CCC(OCc2ccco2)=N1
Reaction energy: -29.4 ± 0.9 kcal/mol
Barrier: 82.4 ± 2.2 kcal/mol

Reactant: C#CCCC(=N)OCc1ccco1
Product: C#CCCC(=N)O[C@H]1[C@@H]2C=CO[C@@H]21
Reaction energy: 30.1 ± 0.9 kcal/mol
Barrier: 84.6 ± 0.9 kcal/mol

Reactant: C#CCCC(=N)OCc1ccco1
Product: C#CCC.N#COCc1ccco1
Reaction energy: 27.0 ± 0.9 kcal/mol
Barrier: 106.8 ± 0.9 kcal/mol

Reactant: N=C(CC=O)OCc1cccs1
Product: C=C1SC=CC1NC(=O)CC=O
Reaction energy: 0.1 ± 0.8 kcal/mol
Barrier: 46.0 ± 0.9 kcal/mol

Reactant: N=C(CC=O)OCc1cccs1
Product: N=C(/C=C/O)OCc1cccs1
Reaction energy: 3.8 ± 0.8 kcal/mol
Barrier: 66.1 ± 0.8 kcal/mol

Reactant: N=C(CC=O)OCc1cccs1
Product: N#CCC=O.OCc1cccs1
Reaction energy: 13.6 ± 0.8 kcal/mol
Barrier: 67.4 ± 0.8 kcal/mol

Reactant: N=C(CC=O)OCc1cccs1
Product: O=C/C=C1\N[C@H]2C=CS[C@@H]2CO1
Reaction energy: 18.0 ± 0.8 kcal/mol
Barrier: 72.7 ± 0.9 kcal/mol

Reactant: N=C(CC=O)OCc1cccs1
Product: N=C(CC=O)O/C=C\C=C/C=S
Reaction energy: 31.5 ± 0.8 kcal/mol
Barrier: 100.2 ± 0.8 kcal/mol

Reactant: N=C(CC=O)OCc1cccs1
Product: [NH+]#CCC=O.[O-]Cc1cccs1
Reaction energy: 99.8 ± 2.2 kcal/mol
Barrier: 100.4 ± 2.2 kcal/mol

Reactant: CSCC(=N)OCCCl
Product: C=C(N)OCCCl.C=S
Reaction energy: 37.8 ± 0.6 kcal/mol
Barrier: 50.1 ± 0.6 kcal/mol

Reactant: CSCC(=N)OCCCl
Product: C=CCl.CSCC(N)=O
Reaction energy: 3.9 ± 0.6 kcal/mol
Barrier: 52.8 ± 0.6 kcal/mol

Reactant: CSCC(=N)OCCCl
Product: CSCC(=O)NCCCl
Reaction energy: -18.4 ± 0.6 kcal/mol
Barrier: 58.8 ± 0.6 kcal/mol

Reactant: CSCC(=N)OCCCl
Product: C=COC(=N)CSC.Cl
Reaction energy: 18.1 ± 0.6 kcal/mol
Barrier: 65.4 ± 0.6 kcal/mol

Reactant: CSCC(=N)OCCCl
Product: CSCC#N.OCCCl
Reaction energy: 12.9 ± 0.6 kcal/mol
Barrier: 65.5 ± 0.6 kcal/mol

Reactant: CSCC(=N)OCCCl
Product: CS/C=C(\N)OCCCl
Reaction energy: 8.7 ± 0.6 kcal/mol
Barrier: 70.4 ± 0.6 kcal/mol

Reactant: CSCC(=N)OCCCl
Product: C=CCl.CSCC(=N)O
Reaction energy: 15.8 ± 0.6 kcal/mol
Barrier: 72.9 ± 0.6 kcal/mol

Reactant: CSCC(=N)OCCCl
Product: CSC(=N)COCCCl
Reaction energy: 10.5 ± 0.6 kcal/mol
Barrier: 98.3 ± 0.6 kcal/mol

Reactant: CSCC(=N)OCCCl
Product: CSC.N#COCCCl
Reaction energy: 29.9 ± 0.6 kcal/mol
Barrier: 107.8 ± 0.6 kcal/mol

Reactant: C=CCC(=N)OC[Si](C)(C)C
Product: C=CC/C(=N\[Si](C)(C)C)OC
Reaction energy: -15.3 ± 0.8 kcal/mol
Barrier: 61.2 ± 0.8 kcal/mol

Reactant: C=CCC(=N)OC[Si](C)(C)C
Product: C=C/C=C(/N)OC[Si](C)(C)C
Reaction energy: 9.0 ± 0.8 kcal/mol
Barrier: 66.1 ± 0.8 kcal/mol

Reactant: C=CCC(=N)OC[Si](C)(C)C
Product: C=CCC#N.C[Si](C)(C)CO
Reaction energy: 13.6 ± 0.8 kcal/mol
Barrier: 69.0 ± 0.8 kcal/mol

Reactant: C=CCC(=N)OC[Si](C)(C)C
Product: C[C@H]1CC(=N)O[C@@H]1[Si](C)(C)C
Reaction energy: -20.5 ± 0.8 kcal/mol
Barrier: 89.1 ± 0.8 kcal/mol

Reactant: CCOC(=N)CP(C)C
Product: C=C.CP(C)CC(N)=O
Reaction energy: 5.5 ± 0.6 kcal/mol
Barrier: 55.0 ± 0.6 kcal/mol

Reactant: CCOC(=N)CP(C)C
Product: CCO.CP(C)CC#N
Reaction energy: 10.6 ± 0.6 kcal/mol
Barrier: 63.9 ± 0.6 kcal/mol

Reactant: CCOC(=N)CP(C)C
Product: CCO/C(N)=C/P(C)C
Reaction energy: 6.3 ± 0.6 kcal/mol
Barrier: 68.4 ± 0.6 kcal/mol

Reactant: CCOC(=N)CP(C)C
Product: C=C.CP(C)CC(=N)O
Reaction energy: 17.1 ± 0.6 kcal/mol
Barrier: 71.2 ± 0.6 kcal/mol

Reactant: CCOC(=N)CP(C)C
Product: CC=O.CP(C)CC=N
Reaction energy: 20.7 ± 0.6 kcal/mol
Barrier: 87.7 ± 0.6 kcal/mol

Reactant: CCC(=N)OCBr
Product: CCC(=O)NCBr
Reaction energy: -18.1 ± 0.5 kcal/mol
Barrier: 60.4 ± 0.5 kcal/mol

Reactant: CCC(=N)OCBr
Product: CC[C@]1(N)O[C@H]1Br
Reaction energy: 13.6 ± 0.5 kcal/mol
Barrier: 63.8 ± 0.5 kcal/mol

Reactant: CCC(=N)OCBr
Product: Br.N=C1CCCO1
Reaction energy: 2.8 ± 0.5 kcal/mol
Barrier: 74.9 ± 0.5 kcal/mol

Reactant: CCC(=N)OCBr
Product: CC[C]N.O=CBr
Reaction energy: 51.6 ± 0.5 kcal/mol
Barrier: 80.4 ± 0.5 kcal/mol

Reactant: CCC(=N)OCBr
Product: C/C=C(/N)OCBr
Reaction energy: 12.4 ± 0.5 kcal/mol
Barrier: 88.0 ± 0.5 kcal/mol

Reactant: CCC(=N)OCBr
Product: CC.N#COCBr
Reaction energy: 31.2 ± 0.5 kcal/mol
Barrier: 109.6 ± 0.5 kcal/mol